Computed barriers and reaction energies (gas phase, electronic energies; reactants and products apart; closed-shell steps only)

reactant: C/[CH:1]=C1\NCS1.CC(C(=O)Br)=[CH2:2]
product: C/C(=C(\[O-])Br)[CH2:2][CH:1](C)C1=[NH+]CS1
bonds: formed C1–C2
barrier: 42 ± 4 kJ/mol
reaction energy: -1 ± 4 kJ/mol

reactant: C/[CH:1]=C1\NCS1.CC(C(=O)Br)=[CH2:2]
product: C/C(=C(/[O-])Br)[CH2:2][CH:1](C)C1=[NH+]CS1
bonds: formed C1–C2
barrier: 44 ± 4 kJ/mol
reaction energy: 31 ± 4 kJ/mol

reactant: C/[CH:1]=C1/SC[NH:2]1.C[C:4](C(=O)Br)=[CH2:3]
product: C[CH:1](C1=[N:2]CS1)[C:4](C)(C(=O)Br)[CH3:3]
bonds: broken N2–H5; formed C1–C4, H5–C3
barrier: 111 ± 4 kJ/mol
reaction energy: -139 ± 4 kJ/mol

reactant: C(/[CH3:1])=[C:2]1/NCS1.C[C:4](C(=O)Br)=[CH2:3]
product: C[C@H:4](C(=O)Br)[CH2:3][C@@:2]1(C=[CH2:1])NCS1
bonds: broken C1–H5; formed C2–C3, H5–C4
barrier: 137 ± 4 kJ/mol
reaction energy: -76 ± 4 kJ/mol

reactant: C/[CH:1]=[C:2]1\NCS1.CC(=[CH2:3])[C:4](=O)[Br:5]
product: CC([C@H:3]([C@@H:1](C)[C@@H:2]1NCS1)[Br:5])=[C:4]=O
bonds: broken C3–H6, C4–Br5; formed C1–C3, C2–H6, C3–Br5
barrier: 248 ± 4 kJ/mol
reaction energy: -36 ± 4 kJ/mol

reactant: C[CH:1]([OH:2])[C:3](=C=[CH:4]N)SN
product: C[CH:1]=[O:2].NS[C:3]#C[CH2:4]N
bonds: broken C1–C3, O2–H5; formed C4–H5
barrier: 208 ± 3 kJ/mol
reaction energy: 89 ± 3 kJ/mol

reactant: NS[C:3](=C=[CH:4]N)[CH:2](O)[CH3:1]
product: NS[C:3]#C[CH2:4]N.O[CH:2]=[CH2:1]
bonds: broken C1–H5, C2–C3; formed C4–H5
barrier: 256 ± 3 kJ/mol
reaction energy: 128 ± 3 kJ/mol

reactant: CC(O)[C:1](=C=C[NH2:2])[S:3]N
product: CC(O)[C:1]#CC=[NH:2].N[SH:3]
bonds: broken C1–S3, N2–H4; formed S3–H4
barrier: 274 ± 3 kJ/mol
reaction energy: 111 ± 3 kJ/mol

reactant: CC(O)C(=C=[CH:1]N)[S:2][NH2:3]
product: CC(O)C(C#[C:1]N)=[S:2].[NH3:3]
bonds: broken C1–H4, S2–N3; formed N3–H4
barrier: 282 ± 9 kJ/mol
reaction energy: 19 ± 3 kJ/mol

reactant: NC=C=C(SN)[CH:2]([CH3:1])[OH:3]
product: NC=C=C(SN)[CH:2]=[CH2:1].[OH2:3]
bonds: broken C1–H4, C2–O3; formed O3–H4
barrier: 298 ± 3 kJ/mol
reaction energy: 61 ± 3 kJ/mol

reactant: NC=C=C(SN)[CH:2]([CH3:1])[OH:3]
product: NC=C=C(SN)[CH:2]=[O:3].[CH4:1]
bonds: broken C1–C2, O3–H4; formed C1–H4
barrier: 384 ± 3 kJ/mol
reaction energy: 45 ± 3 kJ/mol

reactant: C=C(C#N)C1=C[CH2:1][O:2][CH2:3][O:4]1
product: C=C(C#N)C(C=[CH2:1])=[O:4].[O:2]=[CH2:3]
bonds: broken C1–O2, C3–O4
barrier: 153 ± 3 kJ/mol
reaction energy: 86 ± 3 kJ/mol

reactant: N#CC(C1=[CH:2]COCO1)=[CH2:1]
product: N#CC1=C2OCOC[CH:2]2[CH2:1]1
bonds: formed C1–C2
barrier: 205 ± 3 kJ/mol
reaction energy: 60 ± 3 kJ/mol

reactant: N#CC(=[CH2:1])[C:2]1=CCO[CH2:3][O:4]1
product: N#CC([CH3:1])=[C:2]=CCO[CH:3]=[O:4]
bonds: broken C2–O4, C3–H5; formed C1–H5
barrier: 298 ± 3 kJ/mol
reaction energy: 18 ± 3 kJ/mol

reactant: C=C(C#N)C1=C[CH2:1]O[CH2:2][O:3]1
product: C=C(C#N)C(/C=[CH:1]\O[CH3:2])=[O:3]
bonds: broken C1–H4, C2–O3; formed C2–H4
barrier: 352 ± 9 kJ/mol
reaction energy: 30 ± 3 kJ/mol

reactant: C[C@@H:1]1C=C(C=O)[CH2:2][C@@H:3](C)[O:4]1
product: C/[CH:1]=C\C(C=O)=[CH2:2].C[CH:3]=[O:4]
bonds: broken C1–O4, C2–C3
barrier: 243 ± 2 kJ/mol
reaction energy: 128 ± 2 kJ/mol

reactant: C[C@@H]1CC(C=O)=C[C@@H:2]([CH3:1])[O:3]1
product: CC(C/C(C=O)=C\[CH:2]=[CH2:1])[OH:3]
bonds: broken C1–H4, C2–O3; formed O3–H4
barrier: 296 ± 2 kJ/mol
reaction energy: 52 ± 2 kJ/mol

reactant: C[C@@H]1C=C(C=O)C[C@@H:1]([CH3:2])[O:3]1
product: CC(/C=C(/C=O)C[CH:1]=[CH2:2])[OH:3]
bonds: broken C1–O3, C2–H4; formed O3–H4
barrier: 311 ± 2 kJ/mol
reaction energy: 75 ± 2 kJ/mol

reactant: C[C@H]1O[C@H]([CH3:3])CC(C=[O:2])=[CH:1]1
product: C[C@H]1O[C@H]2C/C(=C\[OH:2])[C@@H:1]1[CH2:3]2
bonds: broken C3–H4; formed C1–C3, O2–H4
barrier: 373 ± 9 kJ/mol
reaction energy: 21 ± 2 kJ/mol

reactant: C[C@H]1O[C@H]([CH3:3])C[C:2](C=O)=[CH:1]1
product: C[C@H]1O[C@H]2C[C@@H:2](C=O)[C@@H:1]1[CH2:3]2
bonds: broken C3–H4; formed C1–C3, C2–H4
barrier: 426 ± 2 kJ/mol
reaction energy: 3 ± 2 kJ/mol

reactant: CO[C:1]1([S:2][CH3:3])CCC1=[O:4]
product: CO[C:1]1=C([OH:4])CC1.[S:2]=[CH2:3]
bonds: broken C1–S2, C3–H5; formed O4–H5
barrier: 213 ± 3 kJ/mol
reaction energy: 180 ± 3 kJ/mol

reactant: CO[C:1]1(SC)[CH2:2][CH2:3][C:4]1=O
product: CO[C:1](SC)=[C:4]=O.[CH2:2]=[CH2:3]
bonds: broken C1–C2, C3–C4
barrier: 223 ± 3 kJ/mol
reaction energy: 163 ± 3 kJ/mol

reactant: CO[C:1]1(SC)[CH2:2][CH2:3][C:4]1=O
product: CO[C:1](SC)=[CH2:2].O=[C:4]=[CH2:3]
bonds: broken C1–C4, C2–C3
barrier: 246 ± 3 kJ/mol
reaction energy: 101 ± 3 kJ/mol

reactant: CO[C:1]1(SC)C[CH2:2][C:3]1=O
product: CO[C:1]1(SC)C[CH2:2]1.[O+]#[C-:3]
bonds: broken C1–C3, C2–C3; formed C1–C2
barrier: 294 ± 9 kJ/mol
reaction energy: 45 ± 3 kJ/mol

reactant: C[O:1][C:2]1([S:3][CH3:4])CCC1=O
product: C[O:1][CH3:4].O=C1CC[C:2]1=[S:3]
bonds: broken O1–C2, S3–C4; formed O1–C4
barrier: 324 ± 3 kJ/mol
reaction energy: 120 ± 3 kJ/mol

reactant: C[C:2](OC=N)=[CH2:1].N#CC#CC[NH2:3]
product: C[CH:2](OC=N)[CH2:1][NH:3]CC#CC#N
bonds: broken N3–H4; formed C1–N3, C2–H4
barrier: 254 ± 4 kJ/mol
reaction energy: -83 ± 4 kJ/mol

reactant: C=C(C)O[CH:1]=[NH:2].NC[C:4]#CC#[N:3]
product: C=C(C)O[CH:1]1[NH:2][N:3]=C=C=[C:4]1CN
bonds: formed C1–C4, N2–N3
barrier: 264 ± 4 kJ/mol
reaction energy: 231 ± 4 kJ/mol

reactant: C=C(OC=N)[CH3:1].NC[C:3]#CC#[N:2]
product: C=C(OC=N)[CH2:1][C:3](=C=C=[NH:2])CN
bonds: broken C1–H4; formed C1–C3, H4–N2
barrier: 373 ± 4 kJ/mol
reaction energy: 5 ± 4 kJ/mol